Lowest calculated barriers found (electronic energies, gas phase; products apart)

From C/N=C(\Cl)OCl

| product | barrier (kJ/mol) | reaction energy (kJ/mol) | kind |
|---|---|---|---|
| CN(Cl)C(=O)Cl | 128 ± 9 | -128 ± 2 | [1,3] shift of a group |


From O=C1OCC(O)C1=S

| product | barrier (kJ/mol) | reaction energy (kJ/mol) | kind |
|---|---|---|---|
| O=C1COC(=O)C1S | 152 ± 2 | -44 ± 2 |  |
| O=C1OC(CO)C1=S | 258 ± 2 | 62 ± 2 |  |
| O=CCOC(=O)C=S | 295 ± 9 | 49 ± 2 |  |
| O=CCOC(O)=C=S | 297 ± 2 | 186 ± 2 |  |
| O=C=C(S)C(O)C=O | 320 ± 3 | 72 ± 2 |  |
| O.O=C1OC=CC1=S | 320 ± 2 | 27 ± 2 | loss of water |
| O=CC(=S)C(O)C=O | 331 ± 2 | 78 ± 2 |  |
| COC(=O)C(=S)C=O | 403 ± 2 | 42 ± 2 |  |


From C=COC(/C=C/CCl)[N+](=O)[O-]

| product | barrier (kJ/mol) | reaction energy (kJ/mol) | kind |
|---|---|---|---|
| C=CO/C=C\C(CCl)ON=O | 146 ± 3 | 5 ± 3 | [2,3] sigmatropic shift |
| ClC/C=C/[C@H]1O[C@@H]2CON1O2 | 167 ± 3 | -16 ± 3 |  |
| C=COC(/C=C/CCl)ON=O | 203 ± 3 | -5 ± 3 | [1,2] shift of a group |
| C=COC=C=CCCl.O=NO | 234 ± 3 | 133 ± 3 |  |
| C=CON=O.O=C/C=C/CCl | 271 ± 3 | 27 ± 3 |  |
| C=COC(/C=C/CCl)=[N+](\[O-])O | 273 ± 3 | 45 ± 3 | [1,3] hydrogen shift |


From C=COC(/C=C/C(N)=O)CC#N

| product | barrier (kJ/mol) | reaction energy (kJ/mol) | kind |
|---|---|---|---|
| N#CC/C=C/C(CC=O)C(N)=O | 131 ± 4 | -72 ± 4 | [3,3] sigmatropic shift |
| N#CC/C=C\C(CC=O)C(N)=O | 155 ± 4 | -68 ± 4 | [3,3] sigmatropic shift |
| CC=O.N#C/C=C/C=C/C(N)=O | 200 ± 4 | 3 ± 4 | loss of acetaldehyde |
| C=COC(/C=C/C(=N)O)CC#N | 203 ± 4 | 51 ± 4 | [1,3] hydrogen shift |
| CC=O.N#CCC=C=CC(N)=O | 258 ± 4 | 76 ± 4 | loss of acetaldehyde |